Loss of hydrogen bromide, calculated (gas phase, electronic energies)

(barrier; kJ/mol)
C[C@@H](Cl)[C@](O)(Br)[C@H](Cl)PS | Br.C[C@@H](Cl)C(=O)[C@H](Cl)PS | 158 ± 3
C=C1[C@@H](Br)CC[C@]1(C)F | Br.C=C1C=CCC1(C)F | 199 ± 3
C=C(CCC)C(C)(F)Br | Br.C=C(F)C(=C)CCC | 182 ± 3
N=C1COC1(Br)CO | Br.N=C1CO/C1=C\O | 179 ± 2
C[C@@H](Cl)[C@](O)(Br)[C@H](Cl)PS | Br.C/C(Cl)=C(/O)C(Cl)PS | 185 ± 3
C[C@@H]1C[C@@H](OBr)[C@]1(C)O | Br.CC(=O)C(C)CC=O | 115 ± 9